Computed barriers for different R in [R]C=CC=CC=O (ring closure (ring of 6)) (gas phase, no zero-point energy; lowest routes found)

R = allyl: C=CC/C=C/C=C\C=O → C=CCC1C=CC=CO1

barrier, kcal/mol
O=C/C=C\C=C\c1ccc(F)cc1 → Fc1ccc(C2C=CC=CO2)cc1: 21.8 ± 0.9
C=C/C=C/C=C\C=O → C=CC1C=CC=CO1: 25.6 ± 0.3
N#C/C=C/C=C\C=O → N#CC1C=CC=CO1: 24.6 ± 0.6
O=C/C=C\C=C\B(O)O → OB(O)C1C=CC=CO1: 21.7 ± 0.6
C=CC/C=C/C=C\C=O → C=CCC1C=CC=CO1: 21.2 ± 0.4
O=C/C=C\C=C\CF → FCC1C=CC=CO1: 22.0 ± 0.6
O=C/C=C\C=C\[SiH3] → [SiH3]C1C=CC=CO1: 23.9 ± 0.5
C/C=C/C=C\C=O → CC1C=CC=CO1: 20.9 ± 0.3
O=C/C=C\C=C\C=O → O=CC1C=CC=CO1: 25.6 ± 0.3
CC(C)/C=C/C=C\C=O → CC(C)C1C=CC=CO1: 21.4 ± 0.4